Calculated start, saddle point and product (electronic energies, gas phase; ±0.6 kcal/mol)

C#CC/C=C\C(=O)CCl → C#C/C=C/C=C(\O)CCl ([1,5] hydrogen shift)

Start (Å)
C 0.66 0.66 -0.21
C -0.31 0.70 0.72
C -1.37 -0.31 0.84
O -1.54 -1.21 0.04
C -2.25 -0.24 2.07
C 0.83 -0.38 -1.28
C 2.15 -0.32 -1.91
C 3.24 -0.25 -2.40
Cl -3.03 1.36 2.21
H 1.41 1.45 -0.19
H -0.32 1.51 1.44
H -3.03 -0.99 2.00
H -1.66 -0.38 2.97
H 0.05 -0.24 -2.04
H 0.65 -1.38 -0.87
H 4.21 -0.20 -2.85

Saddle point (Å), 28.2 kcal/mol above the start
C 0.57 0.93 -0.39
C -0.54 1.03 0.44
C -1.20 -0.16 0.76
O -0.98 -1.26 0.15
C -2.08 -0.32 1.97
C 0.79 -0.18 -1.26
C 2.10 -0.40 -1.79
C 3.21 -0.61 -2.22
Cl -2.68 1.21 2.64
H 1.38 1.65 -0.25
H -0.69 1.89 1.06
H -2.94 -0.92 1.71
H -1.52 -0.83 2.75
H -0.02 -0.39 -1.96
H 0.10 -1.06 -0.47
H 4.18 -0.80 -2.60

Product (Å), 3.4 kcal/mol from the start
C 0.82 0.74 -0.20
C -0.36 0.78 0.65
C -1.10 -0.29 0.98
O -0.85 -1.56 0.58
C -2.28 -0.31 1.90
C 0.95 -0.00 -1.32
C 2.14 -0.02 -2.10
C 3.14 -0.06 -2.78
Cl -2.79 1.29 2.46
H 1.66 1.36 0.09
H -0.61 1.72 1.12
H -3.13 -0.75 1.38
H -2.05 -0.91 2.77
H 0.11 -0.57 -1.71
H -0.01 -1.58 0.11
H 4.02 -0.08 -3.37

Bond lengths, start to saddle to product (Å; atoms in order): C6-H15 1.09, 1.36, 2.34; O4-H15 2.38, 1.26, 0.96


C[C@H]1[C@H](C)SCN1O → C[C@@H]1N=CS[C@H]1C.O (loss of water)

Start (Å)
C -1.13 1.77 -0.78
C -0.18 0.97 0.10
S 1.52 1.61 0.02
C 2.22 -0.09 -0.07
N 1.17 -1.04 0.25
O 1.01 -1.01 1.68
C -0.06 -0.50 -0.33
C -1.27 -1.34 0.02
H -0.83 1.70 -1.82
H -1.12 2.82 -0.50
H -2.15 1.40 -0.67
H -0.51 1.01 1.14
H 3.04 -0.21 0.63
H 2.56 -0.29 -1.09
H 1.17 -1.93 1.92
H 0.11 -0.52 -1.41
H -2.15 -0.98 -0.50
H -1.46 -1.31 1.09
H -1.10 -2.38 -0.27

Saddle point (Å), 56.0 kcal/mol above the start
C -1.19 1.79 -0.75
C -0.13 0.95 -0.05
S 1.54 1.59 -0.35
C 2.18 -0.07 -0.07
N 1.26 -1.06 -0.29
O 1.17 -1.11 1.79
C -0.05 -0.49 -0.57
C -1.17 -1.39 -0.12
H -1.03 1.80 -1.83
H -1.18 2.81 -0.39
H -2.18 1.38 -0.55
H -0.30 0.92 1.02
H 2.19 -0.27 1.13
H 3.18 -0.27 -0.44
H 0.91 -1.64 2.57
H -0.03 -0.44 -1.67
H -2.13 -1.01 -0.47
H -1.18 -1.43 0.97
H -1.03 -2.40 -0.50

Product (Å), -36.8 kcal/mol from the start
C -1.11 1.91 -1.31
C -0.15 1.40 -0.25
S 1.56 1.94 -0.57
C 2.12 0.39 0.05
N 1.28 -0.53 0.25
O 1.03 -3.31 1.09
C -0.07 -0.13 -0.17
C -1.12 -0.72 0.75
H -0.82 1.55 -2.30
H -1.14 3.00 -1.34
H -2.12 1.55 -1.10
H -0.43 1.80 0.73
H 1.29 -2.41 0.82
H 3.18 0.26 0.24
H 1.72 -3.88 0.76
H -0.21 -0.54 -1.18
H -2.12 -0.42 0.43
H -0.96 -0.36 1.77
H -1.07 -1.80 0.75

Bond lengths, start to saddle to product (Å; atoms in order): C4-H13 1.08, 1.22, 3.02; N5-O6 1.44, 2.09, 2.91; O6-H13 2.42, 1.48, 0.97


C=CC(=O)Cc1ccc(Cl)cc1.C[O-] → C=C/C([O-])=C\c1ccc(Cl)cc1.CO (hydrogen transfer between molecules)

Start (Å)
C 1.95 0.37 1.52
C 0.92 0.62 2.35
C -0.37 1.18 1.90
O -1.20 1.53 2.73
C -0.67 1.26 0.42
C -1.21 -0.07 -0.07
C -0.49 -0.80 -1.02
C -0.99 -2.02 -1.47
C -2.19 -2.50 -0.98
Cl -2.82 -4.02 -1.56
C -2.92 -1.79 -0.03
C -2.41 -0.57 0.42
H 1.91 0.56 0.43
H 2.87 -0.02 1.94
H 0.98 0.44 3.41
H 0.22 1.51 -0.17
H -1.44 2.03 0.31
H 0.45 -0.39 -1.39
H -0.44 -2.59 -2.21
H -3.85 -2.18 0.34
H -2.96 -0.01 1.16
C 3.02 1.57 -1.59
O 1.81 0.99 -1.37
H 3.66 1.62 -0.67
H 3.65 1.04 -2.34
H 2.96 2.62 -1.95

Saddle point (Å), 6.5 kcal/mol above the start
C 1.80 -0.33 1.48
C 0.84 0.26 2.19
C -0.11 1.28 1.63
O -0.45 2.20 2.38
C -0.49 1.17 0.23
C -1.00 -0.18 -0.21
C -0.41 -0.86 -1.28
C -0.90 -2.10 -1.71
C -1.99 -2.66 -1.06
Cl -2.61 -4.20 -1.59
C -2.60 -2.01 0.01
C -2.10 -0.78 0.42
H 1.91 -0.12 0.42
H 2.51 -1.00 1.95
H 0.76 0.11 3.27
H 0.58 1.35 -0.53
H -1.21 1.95 -0.00
H 0.44 -0.41 -1.77
H -0.44 -2.62 -2.53
H -3.45 -2.46 0.50
H -2.57 -0.26 1.24
C 2.39 2.43 -0.98
O 1.60 1.36 -1.35
H 2.50 2.51 0.12
H 3.41 2.34 -1.38
H 2.00 3.40 -1.32

Product (Å), -10.5 kcal/mol from the start
C 0.78 -0.26 2.32
C -0.05 0.79 2.29
C -0.25 1.69 1.10
O -0.05 2.90 1.36
C -0.53 1.19 -0.18
C -1.00 -0.10 -0.62
C -0.99 -0.39 -2.01
C -1.44 -1.59 -2.53
C -1.93 -2.57 -1.68
Cl -2.49 -4.09 -2.32
C -1.99 -2.33 -0.31
C -1.54 -1.12 0.20
H 1.27 -0.60 1.43
H 0.97 -0.79 3.24
H -0.52 1.14 3.20
H 1.54 0.94 -0.58
H -0.49 1.95 -0.95
H -0.60 0.36 -2.68
H -1.40 -1.77 -3.60
H -2.39 -3.08 0.35
H -1.62 -0.96 1.26
C 3.04 1.85 0.21
O 2.50 0.95 -0.74
H 3.00 1.44 1.23
H 4.09 2.02 -0.06
H 2.51 2.81 0.22

Bond lengths, start to saddle to product (Å; atoms in order): C5-H16 1.10, 1.31, 2.13; H16-O23 2.06, 1.32, 0.97